Calculated reaction path (gas phase, no zero-point energy; machine-learned potential, ±0.6 kcal/mol)

C=CC(C=O)(CN)OC → C/C=C(\C=O)CN.C=O (loss of formaldehyde)

Start (Å)
C -2.145 -0.912 -0.497
C -1.133 -0.528 0.279
C 0.219 -0.054 -0.184
C 0.391 0.000 -1.696
O 0.198 -0.930 -2.437
C 1.332 -0.969 0.341
N 1.301 -1.008 1.795
O 0.531 1.233 0.346
C -0.460 2.217 0.113
H -3.071 -1.243 -0.050
H -2.075 -0.936 -1.574
H -1.230 -0.552 1.356
H 0.785 0.963 -2.071
H 1.151 -1.967 -0.056
H 2.281 -0.605 -0.070
H 1.987 -1.665 2.138
H 1.548 -0.097 2.159
H -0.041 3.161 0.445
H -1.375 2.006 0.670
H -0.714 2.293 -0.948

Saddle point (Å), 41.7 kcal/mol above the start
C -2.101 -0.270 -0.232
C -0.953 -0.819 0.342
C 0.286 -0.628 -0.243
C 0.484 -0.350 -1.697
O -0.382 -0.307 -2.543
C 1.550 -0.969 0.493
N 1.397 -0.760 1.925
O 0.428 1.366 -0.051
C -0.701 1.980 -0.283
H -3.014 -0.257 0.350
H -2.212 -0.256 -1.306
H -0.949 -1.068 1.395
H 1.537 -0.161 -1.964
H 1.786 -2.022 0.315
H 2.356 -0.376 0.046
H 2.239 -1.042 2.407
H 1.273 0.231 2.088
H -1.056 2.627 0.525
H -1.638 1.111 -0.214
H -0.851 2.377 -1.292

Product (Å), 1.6 kcal/mol from the start
C -2.358 -0.571 -0.324
C -1.005 -0.777 0.274
C 0.185 -0.693 -0.341
C 0.345 -0.346 -1.766
O -0.429 0.310 -2.434
C 1.490 -0.962 0.374
N 1.354 -0.810 1.815
O 0.964 2.231 0.705
C 0.043 2.692 0.074
H -3.027 -1.368 0.000
H -2.337 -0.528 -1.407
H -0.972 -1.039 1.326
H 1.287 -0.705 -2.222
H 1.812 -1.986 0.166
H 2.252 -0.301 -0.057
H 2.204 -1.111 2.272
H 1.241 0.175 2.021
H -0.183 3.769 0.104
H -2.789 0.365 0.039
H -0.598 2.060 -0.557

Changing bonds at start, saddle and product (Å; atoms numbered as listed): C3–O8 1.43, 2.01, 3.20; C9–H19 1.09, 1.28, 3.67; C1–H19 3.24, 1.46, 1.09